Loss of ketene, calculated barrier (electronic energies, gas phase; closed-shell steps only)

barrier in kJ/mol
C#CON(C)C(C)O>>C=C=O.C=NC(C)O  68 ± 2
C#CON(C)C(C)O>>C/N=C(\C)O.C=C=O  71 ± 2
C=C(O)C(C)N=O>>C/C=N/O.C=C=O  133 ± 2
C=C(O)C/C(O)=C/C>>C=C(O)CC.C=C=O  160 ± 1
CC(=O)NOC(C)=O>>C/C(O)=[NH+]/[O-].C=C=O  203 ± 2
C=C(C)N(CC)C(C)=O>>C=C=O.CCN=C(C)C  229 ± 3
CC(=O)C(C)=C=CCS>>C=C=O.CC#CCCS  307 ± 3
CC(=O)OCOS(=O)(=O)O>>C=C=O.O=S(=O)(O)OCO  314 ± 3
CCC(C)(C)C=C=O>>C=C=O.CC=C(C)C  351 ± 1
C=C(O)CC(S)Br>>C=C=O.CC(S)Br  393 ± 2